Calculated relative energies of isomers, kcal/mol (gas phase, no zero-point energy; best shapes found; from a machine-learned potential)

BN[C@@H]1C=C(S[C@H](C)F)CN1  0.0
BN=C/C=C(/CN)SC(C)F  16.9 ± 0.8
BNC=C=C(CN)SC(C)F  25.8 ± 0.8

CCO/C=C(\Cl)C#CC(C)=O  0.0
CCO/C(C)=C(\Cl)C=C=C=O  1.2 ± 0.8
CCO/C(C)=C(/Cl)C#CC=O  5.8 ± 0.8
CCOC(C)C(Cl)=C=C=C=O  12.8 ± 0.8

C=C1S[C@]2(C)C[C@@H]2[C@]1(C)O  0.0
C=C1[C@@H]2[C@H]1[C@](C)(S)[C@@]2(C)O  35.4 ± 0.7
CC(=S)[C@@](C)(O)[C@H]1C=C1C  37.6 ± 0.7
CC1=CC1S/C(C)=C(\C)O  41.2 ± 0.7
C/C(O)=C(/C)SC1(C)C=C1  44.0 ± 0.7

COC(S)N1CCCNC1  0.0
COC([S-])[NH+]1CCCNC1  13.1 ± 0.7
C=NCCCNC(S)OC  14.0 ± 0.7
COC(S)[NH+]1C[CH-]CNC1  74.3 ± 0.7

C=CC1=CCNC1=O  0.0
O=C1NCC2CC=C12  29.5 ± 0.6
OC1=NCC2CC=C12  42.5 ± 0.6
[O-]C1=C2CCC2C=[NH+]1  55.2 ± 0.6
O=C1N2C[C@@H]3CC[C@@]132  74.1 ± 0.6
O=C1[NH2+]CC2=C1[CH-]C2  102.6 ± 2.1

CC(=O)N(C)C(C)O  0.0
CC(O)N(C)CC=O  25.8 ± 0.6
CC(O)N(C)/C=C/O  34.3 ± 0.6
C[C@@H](O)N(C)[C@@H]1CO1  42.0 ± 0.6